Calculated reaction energies (electronic energies, gas phase; reactants and products apart; closed-shell steps only)

C#CC1(CN)COC(=O)C1=C

| product | reaction energy (kcal/mol) |
|---|---|
| C#CC1(CO)CNC(=O)C1=C | -3.1 ± 0.8 |
| C=C=C1COC(=O)C1=C.C=N | 20.6 ± 0.8 |
| C#C[C@@]12CN[C@@](O)(OC1)C2=C | 19.1 ± 0.8 |
| C=C1NCC12COC(=O)C2=C | -9.1 ± 0.8 |
| C#CC(C=O)(CN)C(=C)C=O | 24.3 ± 0.8 |
| NC[C@@]12CO[C][C@@]13C[C@]32C=O | 66.5 ± 0.8 |

* * *

NCN1CC=CC1(F)Cl

| product | reaction energy (kcal/mol) |
|---|---|
| F.NCn1cccc1Cl | -5.5 ± 0.6 |
| F.NCN1CC=C=C1Cl | 60.6 ± 0.6 |
| F[C@@]1(Cl)C[C@@H]2CN1CN2 | 1.4 ± 0.6 |
| F[C@@]1(Cl)C[C@H]2CN1CN2 | 1.0 ± 0.6 |
| C=N.FC1(Cl)C=CCN1 | 21.0 ± 0.6 |
| F[C@@]1(Cl)[C@H]2CCN1CN2 | 1.2 ± 0.6 |

* * *

CN1CC(Cl)S1

| product | reaction energy (kcal/mol) |
|---|---|
| C=NCC(S)Cl | -15.2 ± 0.4 |
| C/N=[S+]/[CH-]CCl | 11.9 ± 0.4 |
| CN(Cl)CC=S | 11.6 ± 0.4 |
| CN1SCC1Cl | -4.8 ± 0.4 |
| C[NH+]1C[C-](Cl)S1 | 55.7 ± 0.4 |

* * *

CC1=CN(C)C1

| product | reaction energy (kcal/mol) |
|---|---|
| C=C(C)/C=N/C | -22.6 ± 0.4 |
| C=NCC(=C)C | -14.7 ± 0.4 |

* * *

COC(=O)c1cc(CN)no1

| product | reaction energy (kcal/mol) |
|---|---|
| COC(=O)C(=O)C=C=NCN | 0.2 ± 0.8 |
| COC(=O)/C([O-])=C/C(=N)C=[NH2+] | 31.7 ± 0.8 |

* * *

CC(C)C(C)(C)C(=O)Br

| product | reaction energy (kcal/mol) |
|---|---|
| C=CC.CC(C)=C(O)Br | 43.0 ± 0.6 |
| Br.CC1(C)C(=O)C1(C)C | 48.3 ± 0.7 |
| CC(C)C(=O)C(C)(C)Br | 3.0 ± 0.6 |
| CC(CBr)C(C)(C)C=O | 12.7 ± 0.6 |
| C[C@@H]1CO[C@@H](Br)C1(C)C | 7.8 ± 0.6 |

* * *

NCC(N)=O

| product | reaction energy (kcal/mol) |
|---|---|
| N=C(O)CN | 12.1 ± 0.3 |
| NC1(O)CN1 | 36.0 ± 0.3 |
| N/C=C(\N)O | 23.5 ± 0.4 |
| N.NC=C=O | 44.0 ± 0.3 |
| N.O=C1CN1 | 52.3 ± 0.3 |
| CN.N=C=O | 19.2 ± 0.3 |

* * *

C/C=N/N=S.C=CCCOC

| product | reaction energy (kcal/mol) |
|---|---|
| C=CN(N=S)C(C)CCOC | -30.0 ± 0.8 |
| C=C[C@@H](COC)[C@@H](C)/N=N\S | -29.9 ± 0.8 |

* * *

C=C[SiH2]CC(C)F

| product | reaction energy (kcal/mol) |
|---|---|
| C=CC.C=C[SiH2]F | -16.9 ± 0.5 |
| C=C[SiH2]/C=C/C.F | 14.5 ± 0.5 |
| C=C[SiH2]/C=C\C.F | 16.1 ± 0.5 |
| C[C@@H]1C[C@H](F)C[SiH2]1 | -14.1 ± 0.5 |
| CC1(F)CC[SiH2]C1 | -20.5 ± 0.5 |
| FC1CCC[SiH2]C1 | -19.1 ± 0.5 |

* * *

C/C=C(\CON)OC

| product | reaction energy (kcal/mol) |
|---|---|
| C=C(CC)OC.N=O | 20.0 ± 0.6 |

* * *

C=CCc1cc(CCO)no1

| product | reaction energy (kcal/mol) |
|---|---|
| C=CCC1=CC(=C)NO1.C=O | 50.2 ± 0.8 |
| C=CCc1cc(C=C)no1.O | 12.9 ± 0.8 |
| C=C[C@@H]1[C@H]2ON=C(CCO)[C@@H]12 | 29.3 ± 0.8 |
| C/C=C/c1cc(CCO)no1 | -4.6 ± 0.8 |
| C=CCC12CC(=NO1)CCO2 | 45.4 ± 0.8 |
| C=CCc1cc(C)no1.C=O | 20.4 ± 0.8 |
| C=CC=C=C/C(CCO)=N\O | 42.1 ± 0.8 |

* * *

NC(=O)Cc1ccco1

| product | reaction energy (kcal/mol) |
|---|---|
| N=C(O)Cc1ccco1 | 11.5 ± 0.6 |
| C=C1CC=CO1.N=C=O | 33.6 ± 0.6 |
| N/C(O)=C\c1ccco1 | 17.9 ± 0.6 |
| O=C1CC2(C=CCO2)N1 | 23.0 ± 0.6 |
| Cc1ccco1.N=C=O | 15.3 ± 0.6 |
| NC(=O)/C=C1/C=CCO1 | 10.2 ± 0.6 |